Loss of propene: 12 computed examples (gas phase, electronic energies; products apart; closed-shell steps only; ±0.6 kcal/mol)

barrier, reaction energy in kcal/mol
- C=CCC(C)(C)S → C=CC.CC(C)=S: 41.9, +18.9
- C=CCC(C)(O)CC(=O)CC → C=CC.CCC(=O)CC(C)=O: 47.3, +13.4
- C=CCC(O)COS(=O)(=O)O → C=CC.O=CCOS(=O)(=O)O: 52.0, +19.3
- C=CCN1C=CCC1 → C1=CN=CC1.C=CC: 52.8, +9.3
- CC(C)N1C=CCC1 → C1=NCCC1.C=CC: 59.1, +15.6
- C=CCC(O)CP(C)(C)=O → C=CC.CP(C)(=O)/C=C/O: 60.6, +23.0
- C=CCC(C)(C)S → C=C(C)S.C=CC: 61.1, +23.3
- C#CC(N)(F)CCC → C=C=C(N)F.C=CC: 63.2, +30.4
- CCP(C)SC(C)C → C=CC.CCP(C)S: 68.7, +24.1
- CC(O)CP(=O)(O)O → C=CC.O=P(O)(O)O: 69.6, +3.4
- C=CCOCC(N)CC → C=CC.CCC(=N)CO: 79.6, +3.0
- C=CCC(O)CP(C)(C)=O → C=CC.CP(C)(=O)CC=O: 91.2, +17.4